Computed reactant, transition state and product (electronic energies, gas phase; machine-learned potential, ±0.6 kcal/mol)

CNP(N)OCOC → C/N=P/OCOC.N (loss of ammonia)

Start (Å)
C 0.909 -2.093 0.685
N 1.266 -1.133 -0.352
P 1.701 0.418 0.105
N 2.019 0.930 -1.508
O 0.326 1.296 0.354
C -0.787 1.193 -0.514
O -1.612 0.122 -0.185
C -2.240 0.285 1.075
H 1.054 -3.108 0.320
H -0.127 -1.984 1.014
H 1.563 -1.945 1.542
H 0.676 -1.195 -1.171
H 2.366 1.879 -1.540
H 2.695 0.327 -1.958
H -1.328 2.139 -0.420
H -0.459 1.034 -1.538
H -2.915 -0.555 1.204
H -2.811 1.217 1.102
H -1.506 0.296 1.881

Saddle point (Å), 44.6 kcal/mol above the start
C 0.802 -2.492 -0.061
N 1.162 -1.219 -0.653
P 1.628 0.103 0.164
N 2.033 0.669 -1.558
O 0.346 1.149 0.356
C -0.921 0.894 -0.225
O -1.757 0.206 0.643
C -2.080 0.960 1.798
H 1.160 -3.306 -0.692
H -0.279 -2.600 0.048
H 1.248 -2.623 0.929
H 1.496 -0.403 -1.749
H 1.621 1.550 -1.844
H 3.022 0.656 -1.779
H -1.342 1.873 -0.470
H -0.826 0.266 -1.109
H -2.816 0.386 2.352
H -2.508 1.928 1.521
H -1.199 1.126 2.419

Product (Å), 23.6 kcal/mol from the start
C 1.633 -2.842 -0.265
N 0.937 -1.582 -0.045
P 1.150 -0.786 1.272
N 1.124 0.740 -2.328
O 0.212 0.503 1.223
C -0.875 0.735 0.297
O -2.073 0.700 0.972
C -2.262 1.811 1.833
H 2.191 -2.786 -1.197
H 0.898 -3.639 -0.369
H 2.325 -3.117 0.537
H 1.062 -0.130 -1.814
H 0.919 0.542 -3.297
H 2.089 1.038 -2.294
H -0.673 1.709 -0.146
H -0.888 -0.049 -0.450
H -3.274 1.739 2.217
H -2.149 2.747 1.281
H -1.556 1.792 2.662

Bond lengths, start to saddle to product (Å; atoms in order): N2-H12 1.01, 1.41, 2.29; P3-N4 1.72, 1.86, 3.91; N4-H12 2.54, 1.21, 1.01


CCC1(C)CC=C(Cl)O1 → CC[C@@]1(C)C[C@H]1C(=O)Cl ([1,3] shift of a group)

Start (Å)
C 1.623 -0.643 -1.666
C 0.401 -1.041 -0.852
C -0.176 0.058 0.022
C -0.500 1.335 -0.728
C -1.392 -0.424 0.844
C -1.073 0.096 2.217
C 0.191 0.512 2.199
Cl 1.121 1.150 3.478
O 0.846 0.414 1.020
H 1.393 0.154 -2.372
H 2.426 -0.299 -1.015
H 1.989 -1.493 -2.238
H -0.399 -1.381 -1.515
H 0.648 -1.880 -0.200
H -0.956 2.053 -0.048
H 0.402 1.779 -1.144
H -1.201 1.127 -1.538
H -1.475 -1.514 0.836
H -2.317 -0.019 0.433
H -1.719 0.098 3.076

Saddle point (Å), 46.2 kcal/mol above the start
C 1.371 -0.559 -1.785
C 0.165 -1.077 -1.016
C -0.589 -0.089 -0.201
C -0.619 1.319 -0.643
C -1.351 -0.526 0.961
C -0.695 0.253 2.077
C 0.693 0.343 2.106
Cl 1.312 1.005 3.662
O 1.509 0.016 1.256
H 1.098 0.223 -2.492
H 2.108 -0.165 -1.089
H 1.823 -1.372 -2.351
H -0.595 -1.450 -1.724
H 0.438 -1.925 -0.393
H -1.335 1.909 -0.078
H 0.376 1.754 -0.514
H -0.839 1.360 -1.714
H -1.367 -1.607 1.087
H -2.374 -0.149 0.893
H -1.297 0.820 2.766

Product (Å), -4.0 kcal/mol from the start
C 1.673 0.085 -1.198
C 0.393 -0.709 -0.966
C -0.626 0.021 -0.120
C -1.201 1.276 -0.731
C -1.504 -0.764 0.786
C -0.419 0.099 1.398
C 0.742 -0.574 1.996
Cl 1.731 0.551 2.984
O 1.079 -1.706 1.875
H 1.477 1.025 -1.712
H 2.164 0.317 -0.252
H 2.373 -0.485 -1.805
H -0.080 -0.938 -1.924
H 0.636 -1.663 -0.500
H -1.958 1.714 -0.083
H -0.429 2.025 -0.904
H -1.669 1.042 -1.688
H -1.332 -1.829 0.849
H -2.521 -0.437 0.942
H -0.694 1.031 1.863

Changing bonds at start, saddle and product (Å; atoms numbered as listed): C3-O9 1.47, 2.56, 3.14; C3-C6 2.37, 2.31, 1.53


O/N=C(\CC1CO1)B(O)O → OC/C=C/C(=N\O)B(O)O

Start (Å)
C -0.743 0.557 0.391
C 0.714 0.634 0.023
N -1.233 1.266 1.346
O -0.281 2.092 1.949
B -1.869 -0.324 -0.287
O -3.111 -0.378 0.257
O -1.601 -0.999 -1.434
C 1.207 -0.494 -0.835
C 2.537 -1.054 -0.612
O 1.366 -1.746 -0.165
H 1.296 0.662 0.944
H 0.896 1.587 -0.483
H -0.788 2.521 2.643
H -3.150 0.178 1.042
H -2.369 -1.492 -1.733
H 0.774 -0.585 -1.822
H 3.155 -0.648 0.180
H 3.063 -1.530 -1.428

Saddle point (Å), 55.9 kcal/mol above the start
C -0.786 0.577 0.359
C 0.646 0.390 0.135
N -1.257 1.407 1.231
O -0.248 2.091 1.919
B -1.969 -0.159 -0.386
O -3.252 0.053 -0.004
O -1.708 -0.996 -1.428
C 1.158 -0.497 -0.857
C 2.567 -0.850 -0.684
O 1.956 -1.699 0.291
H 1.217 -0.678 0.794
H 1.292 1.215 0.413
H -0.748 2.660 2.508
H -3.270 0.680 0.726
H -2.520 -1.363 -1.788
H 0.537 -1.097 -1.503
H 3.211 -0.075 -0.272
H 3.043 -1.416 -1.476

Product (Å), -13.6 kcal/mol from the start
C -0.887 0.783 0.171
C 0.522 0.397 0.221
N -1.352 1.816 0.795
O -0.390 2.512 1.525
B -2.050 0.059 -0.625
O -3.310 0.559 -0.575
O -1.802 -1.055 -1.361
C 1.029 -0.696 -0.367
C 2.480 -1.043 -0.282
O 2.686 -2.299 0.353
H 2.266 -2.260 1.215
H 1.184 1.055 0.769
H -0.899 3.235 1.899
H -3.328 1.343 -0.017
H -2.602 -1.376 -1.782
H 0.392 -1.381 -0.909
H 3.030 -0.247 0.228
H 2.900 -1.156 -1.281

Changing bonds at start, saddle and product (Å; atoms numbered as listed): C2-H11 1.09, 1.38, 3.33; C8-O10 1.43, 1.84, 2.41; O10-H11 2.65, 1.36, 0.96